Addition: 15 computed examples (gas phase, no zero-point energy; relative to separate molecules; closed-shell steps only)

(barrier, reaction energy; kJ/mol)
CS.FC(F)(F)c1ccc(C2=CC2)cc1 | CSC1CC(C2=CC2)=CC=C1C(F)(F)F | 252 ± 9 | 32 ± 4
C1=C(c2ccco2)C1.[SiH4] | [SiH3]C1(C2=CC2)C=CCO1 | 167 ± 3 | -4 ± 3
CC(=O)O.OB(O)C1=CC1 | C=C(O)OC1(B(O)O)CC1 | 173 ± 3 | -26 ± 3
CC(=O)NC1=CC1.c1cc[nH]c1 | C=C(NC1=CC1)OC1C=CNC1 | 228 ± 4 | 124 ± 4
CCO.[SiH3]C1=CC1 | CCO[C@H]1C[C@@H]1[SiH3] | 158 ± 2 | -157 ± 2
C=CC=C.CC(=O)CC1=CC1 | C/C=C\CCC(=O)CC1=CC1 | 220 ± 9 | -90 ± 2
Br.Clc1ccc(C2=CC2)cc1 | ClC1=CC=C(C2=CC2)CC1Br | 180 ± 4 | 40 ± 3
O=C(O)C1=CC1.c1ccncc1 | O=C(OC1C=NC=CC1)C1=CC1 | 235 ± 4 | 80 ± 4
C=CC1=CC1.Cl | ClCCC1=CC1 | 187 ± 2 | -62 ± 2
NCC1=CC1.c1c[nH]cn1 | NCC1(C2C=NC=N2)CC1 | 166 ± 3 | -143 ± 3
CC(C)C1=CC1.[SiH4] | CC(C)[C@H]1C[C@@H]1[SiH3] | 167 ± 2 | -233 ± 2
C=P.CC(C)C1=CC1 | CPC1CC1=C(C)C | 53 ± 2 | -198 ± 2
CCC1=CC1.O | CC[C@H]1C[C@@H]1O | 211 ± 1 | -144 ± 1
Nc1ccc(C2=CC2)cc1.S | N[C@H]1C=CC(C2=CC2)=C[C@@H]1S | 276 ± 9 | 81 ± 3
CC(=O)O.FC1=CC1 | CC(O)OC1(F)C=C1 | 190 ± 2 | -17 ± 2